Lowest calculated barriers found (gas phase, no zero-point energy; reactants and products apart; closed-shell steps only; ±0.8 kcal/mol)

{"reactant": "C[C@@](N)(O)C[C@@](C)(Br)NN", "reactions_kcal_mol": [{"product": "CC(=O)CC(C)(Br)NN.N", "reaction_energy": 8, "barrier": 41, "type": "loss of ammonia"}]}


{"reactant": "N#CC=C1C=C1.NCSC(=O)F", "reactions_kcal_mol": [{"product": "N#C[C@@H]1C2=C[C@@H]2O[C@]1(F)SCN", "reaction_energy": 14, "barrier": 34, "type": "[4+2] cycloaddition"}, {"product": "N=C=CC1=CC1NCSC(=O)F", "reaction_energy": 4, "barrier": 46, "type": "addition"}, {"product": "NCSC(O)(F)N=C=C=C1C=C1", "reaction_energy": 41, "barrier": 64, "type": "addition"}, {"product": "O=C(F)SCNC1=NC2C=C2C1", "reaction_energy": -8, "barrier": 86}]}